Hydrogen transfer between molecules, calculated barrier and reaction energy (gas phase, electronic energies; relative to the pair in contact; products in contact)

(barrier, reaction energy; kJ/mol)
- C#CC/C=C/N(C)C.[F-] → F.[CH-]=C=C/C=C/N(C)C: 7 ± 3, 4 ± 3
- CN(C)/C=C\CF.C[O-] → CO.[CH2-]N(C)/C=C\CF: 44 ± 3, 43 ± 3
- CN(C)/C=C/c1ccccc1.[OH-] → CN(C)/[C-]=C/c1ccccc1.O: 35 ± 4, 29 ± 4
- CC(C)/C=C/N(C)C.[OH-] → CC(C)/C=[C-]/N(C)C.O: 45 ± 3, 42 ± 3
- C=C[O-].Nc1ccc(C=C=O)cc1 → C=CO.Nc1ccc(C#C[O-])cc1: 10 ± 4, -9 ± 4
- CN(C)/C=C/C1CO1.O=[N+]=O → C[N+](C)=C/C=C1/CO1.O=[NH+][O-]: 59 ± 9, -140 ± 9